Calculated relative energies of isomers, kcal/mol (gas phase, no zero-point energy; best shapes found; machine-learned potential, ±0.6 kcal/mol)

C=C(CCN)/N=C/C < C=CNC(=C)CCN < C/C=N/C1(C)CCN1 < CC1CC(CCN)=N1
0.0, 1.0, 3.9, 4.0

CSC(=S)C(C)C(C)=O < CSC(=S)C(C)CC=O < CSC(=S)/C(C)=C/CO < C/C=C(/SC)SCC=O < CSC(=S)[C@@H](C)[C@@H]1CO1 < CS/C(S)=C(\C)C1CO1
0.0, 6.7, 17.4, 18.9, 27.9, 39.9